Isomers, calculated energies in kJ/mol (gas phase, no zero-point energy; best shapes found; ±3 kJ/mol)

| isomer | energy |
|---|---|
| CC[C@@H]1N=C[C@H](C)[C@H]1F | 0 |
| C[C@@H](CF)[C@H]1CCC=N1 | 6 |
| CC/C=N\C=C(\C)CF | 79 |
| C/C=C\N=C/C(C)CF | 84 |
| CCC/N=C\C(C)=C\F | 96 |
| CC[C@@H]1N=C[C@@]1(C)CF | 102 |